Calculated reactions, lowest barriers found (electronic energies, gas phase; relative to the pair in contact; products in contact; closed-shell steps only; machine-learned potential, ±0.8 kcal/mol)

reaction, barrier, reaction energy (kcal/mol)
O=C1C=C(CO)C(=O)N1.[Cl-] >> Cl.O=C1NC([O-])=C/C1=C\O  30.2  28.0
O=C1C=C(CO)C(=O)N1.[Cl-] >> Cl.O=C1N=C([O-])C=C1CO  95.2  30.6
C=CCC1=CC(=O)NC1=O.[Cl-] >> C=CC1(CCl)C=C([O-])NC1=O  65.4  25.7
C=CCC1=CC(=O)NC1=O.[Cl-] >> C=CCCl.O=C1C=C=C([O-])N1  73.8  61.8